Computed reactions, easiest found (electronic energies, gas phase; products apart; closed-shell steps only; ±0.7 kcal/mol)

reactant: CSCN(C)/C=C/B(O)O
product: C=S.CN(C)/C=C/B(O)O
barrier: 62 kcal/mol
reaction energy: 29 kcal/mol